Loss of ethane: 12 computed examples (electronic energies, gas phase; products apart; closed-shell steps only; from a machine-learned potential, ±0.6 kcal/mol)

barrier, reaction energy in kcal/mol
C=C(S)[SiH](OC)SCC → C=C(S)[Si](=S)OC.CC: 75, 5
C=CC(C)(C)C(C)(O)CC → C=CC(C)(C)C(C)=O.CC: 85, 8
CCC(C)(O)C(C)(C)C → CC.CC(=O)C(C)(C)C: 86, 7
CCC(C)(ON)PO → C/C(ON)=P/O.CC: 88, 19
C=C1CC/C(=N/C(O)CC)O1 → C=C1CC/C(=N/C=O)O1.CC: 91, 11
CC[C@@]1(NC)OC[C@@H]1C → C/N=C1\OCC1C.CC: 96, 10
C/C=C\C(N)CC → C/C=C\C=N.CC: 103, 15
C=C(O)C(C)(N)CC → C=C(O)C(C)=N.CC: 104, 11
CCC(N)N(S)CC → CC.CCN(S)C=N: 105, 11
CCC(C)(O)C(C)(C)C → C=C(O)C(C)(C)C.CC: 110, 18
CCCC(C)C(F)=C(C)C → C=C(C)C(F)=C(C)C.CC: 113, 22
CCC(C)/C=C/F → CC.CC=C=CF: 124, 38